Loss of isocyanic acid, calculated reaction energy and barrier (electronic energies, gas phase; products apart; closed-shell steps only; from a machine-learned potential, ±0.5 kcal/mol)

(reaction energy, barrier; kcal/mol)
C=CCC(=N)O>>C=CC.N=C=O  +4.5  47.7
N=C(O)Cc1cccs1>>C=C1CC=CS1.N=C=O  +25.3  53.4
CC=C=C(C)C(C)N=C=O>>C=CC(C)=C=CC.N=C=O  +17.0  63.1
NC(=O)N1CCN=N1>>C1CNN=N1.N=C=O  +23.8  71.4
C[Si](C)(C)CC(=N)O>>C[Si](C)(C)C.N=C=O  +5.3  79.1
Cc1ccc(CC(=N)O)cc1>>Cc1ccc(C)cc1.N=C=O  +5.5  84.0
N=C(O)CC1CO1>>CC1CO1.N=C=O  +4.0  84.8
N=C(O)CC(F)F>>CC(F)F.N=C=O  +1.9  84.8
N=C(O)CCCO>>CCCO.N=C=O  +4.6  84.9
N=C(O)CC(=O)O>>CC(=O)O.N=C=O  +2.5  84.9
COCCC(=N)O>>CCOC.N=C=O  +3.7  85.4
N=C(O)Cc1ccc(Cl)cc1>>Cc1ccc(Cl)cc1.N=C=O  +4.8  86.5